Ring closure (ring of 5), calculated reaction energy and barrier (electronic energies, gas phase)

(reaction energy, barrier; kcal/mol)
- CCC(C)(C=S)C=C=S → CCC1(C)C=[S+]C([S-])=C1: 6.8 ± 2.1, 8.7 ± 0.6
- C=N/C(=C(/Cl)NC)N(C)CCl → CN(CCl)C1=NC[NH+](C)[C-]1Cl: 14.1 ± 0.8, 26.3 ± 0.8
- C=C1C[NH+]=CC([O-])=C1C → CC1=C2CNC(C2)C1=O: 24.9 ± 0.6, 50.4 ± 0.7
- O=NP1C=CCC1 → C1=P2=NOC1CC2: 42.0 ± 2.1, 47.5 ± 2.1
- O=C(CNS)/C(Br)=C/S → [O-]C1=C(Br)C(S)[NH+](S)C1: 33.2 ± 0.6, 40.6 ± 0.6
- C=C(C)OC#CC=O → CC1=[O+][C-]=C(C=O)C1: 8.2 ± 0.3, 41.2 ± 0.3